[1,5] hydrogen shift, calculated reaction energy (gas phase, no zero-point energy; closed-shell steps only)

reaction energy in kcal/mol
- C=C/C(C)=N/CC(N)(O)O → C/C=C(C)\N=C\C(N)(O)O: 1.0 ± 0.7
- CC[C@]1(N=O)OCN[C@@H]1Cl → CC[C@]1([N-]O)OC=[NH+][C@@H]1Cl: 42.3 ± 2.1
- COC(N)/C(C)=C\C1=CC1 → CO[C@H](N)[C@@H](C)C=C1C=C1: 10.9 ± 0.7
- CC/C(O)=N\C#CF → C/C=C(\O)N=C=CF: -5.7 ± 0.6
- CC1CC(=O)C1=C=C=C=S → CC1=C(C#CC=S)C(=O)C1: -4.4 ± 0.7
- C=C1C=NCCC1C → CC1=CN=CCC1C: -1.4 ± 0.6
- CC(C)=C/C(Cl)=C(/C)CC=N → CC(=C\C=N)/C(Cl)=C\C(C)C: 0.9 ± 0.8
- C/C=C(\C(C)=O)C1=CS1 → C=C/C(C1=CS1)=C(/C)O: 9.3 ± 0.6